Calculated reactions (gas phase, no zero-point energy; from a machine-learned potential)

reaction, barrier (eV)
CCO[C@@H](S)N[C@@H](C)O -> CCO[C@@H]([S-])[NH2+][C@@H](C)O | 1.31 ± 0.03
CCO[C@@H](S)N[C@@H](C)O -> CC(O)NC=S.CCO | 1.45 ± 0.03
CCO[C@@H](S)N[C@@H](C)O -> CC=O.CCOC(N)S | 1.88 ± 0.03
CCO[C@@H](S)N[C@@H](C)O -> C/C=N/C(S)OCC.O | 2.45 ± 0.03
COC1=C(S)CC=C1C -> COC1=C(C)C=CC1S | 1.55 ± 0.03
COC1=C(S)CC=C1C -> CSC1=C(O)C(C)=CC1 | 2.20 ± 0.09
COC1=C(S)CC=C1C -> C[SH+]C1=C([O-])C(C)=CC1 | 2.20 ± 0.09
COC1=C(S)CC=C1C -> C=[O+][C-]1C(C)=CCC1S | 3.57 ± 0.09
COC/C(F)=C(/C)Cl -> C=C(F)C(C)Cl.C=O | 2.26 ± 0.03
COC/C(F)=C(/C)Cl -> C/C(F)=C(/C)Cl.C=O | 3.14 ± 0.09
COC/C(F)=C(/C)Cl -> COC=C=C(C)Cl.F | 3.40 ± 0.02
COC/C(F)=C(/C)Cl -> C=C=C(F)COC.Cl | 3.50 ± 0.02
COC/C(F)=C(/C)Cl -> COC/C(Cl)=C(/C)F | 3.70 ± 0.02
COC/C(F)=C(/C)Cl -> CC(C)(Cl)C(F)C=O | 4.13 ± 0.03